[R]CC(O)(O)CC(=O)O (loss of water): computed barriers for 5 substituents R (gas phase, electronic energies; lowest routes found; ±0.8 kcal/mol)

R = hydroxymethyl: O=C(O)CC(O)(O)CCO → O.O=C(O)CC(=O)CCO

barrier, kcal/mol
CS(=O)CC(O)(O)CC(=O)O → CS(=O)CC(=O)CC(=O)O.O: 43
O=C(O)CC(O)(O)CCO → O.O=C(O)CC(=O)CCO: 44
O=C(O)CC(O)(O)CC(F)(F)F → O.O=C(O)CC(=O)CC(F)(F)F: 44
CC(O)(O)CC(=O)O → CC(=O)CC(=O)O.O: 46
O=C(O)CC(O)(O)COC(F)(F)F → O.O=C(O)CC(=O)COC(F)(F)F: 49